Isomers by computed energy, eV (gas phase, electronic energies; best shapes found; machine-learned potential, ±0.03 eV)

isomer,energy
C=C(C)CSSCS(C)=O,0.00
C=C(C)CSS[CH-][S+](C)O,0.93
C=C(C)CSSC[S+]([CH2-])O,1.38
[CH2-]/C(C)=C/SSC[S+](C)O,2.23

isomer,energy
C=C/N=C(\Cl)CC,0.00
C=C(CCl)/N=C\C,0.28
C/C=N\C1(Cl)CC1,0.80